Calculated relative energies of isomers, kcal/mol (gas phase, no zero-point energy; best shapes found; from a machine-learned potential)

| isomer | energy |
|---|---|
| CC1=C=NCNN1C=O | 0.0 |
| C=N/N=C\ON=C=CC | 33.9 ± 0.7 |
| CC#CN1CNN=CO1 | 37.3 ± 0.6 |
| CC#C[N-]C/[NH+]=N\C=O | 39.0 ± 2.1 |

| isomer | energy |
|---|---|
| N=C(Cl)C1CCCC1 | 0.0 |
| NC(Cl)=C1CCCC1 | 5.1 ± 0.6 |
| C=C(CCC)C(=N)Cl | 12.8 ± 0.6 |
| CCCC1=C(Cl)NC1 | 35.9 ± 0.6 |

| isomer | energy |
|---|---|
| C=COP(=O)(OC)OC | 0.0 |
| COP(=O)(CC=O)OC | 5.6 ± 0.6 |
| C=COP1(O)(OC)CO1 | 48.6 ± 0.6 |
| COP12(OC)OCC1O2 | 57.4 ± 0.6 |

| isomer | energy |
|---|---|
| CSC1CNC(=N)C1 | 0.0 |
| CSC(CN)CC#N | 5.2 ± 0.6 |
| CSC(C=C=N)CN | 32.2 ± 0.6 |
| CSC1(CN)CC1=N | 42.3 ± 0.6 |

| isomer | energy |
|---|---|
| ClC1=CNCN1 | 0.0 |
| C=NC(Cl)C=N | 2.4 ± 0.4 |
| ClC1=C[NH2+]C[N-]1 | 27.9 ± 0.4 |
| ClC1=C[N-]C[NH2+]1 | 30.0 ± 0.4 |

| isomer | energy |
|---|---|
| CS(=O)/C=C/CF | 0.0 |
| C[S+](O)/C=C/[CH-]F | 22.4 ± 0.5 |
| [CH2-][S+](O)/C=C/CF | 31.4 ± 0.5 |
| C[S+](O)/[C-]=C/CF | 38.4 ± 0.5 |
| C=S(=O)=CCCF | 44.6 ± 0.5 |